Calculated start, saddle point and product (gas phase, no zero-point energy; ±0.8 kcal/mol)

C=N[C@@H]1CCC[C@@H]1ON(C)N → C=N[C@@H]1CCC[C@@H]1O.CN=N

Reactant (Å):
C 0.224 -1.775 -2.454
N 0.336 -0.599 -1.995
C -0.820 -0.049 -1.309
C -1.116 1.343 -1.867
C -0.051 2.263 -1.229
C 0.499 1.490 -0.010
C -0.441 0.292 0.131
O 0.094 -0.844 0.774
N 0.312 -0.521 2.178
C -0.231 -1.668 2.888
N 1.693 -0.481 2.423
H -0.688 -2.369 -2.348
H 1.064 -2.221 -2.973
H -1.680 -0.727 -1.352
H -2.119 1.639 -1.556
H -1.087 1.350 -2.955
H 0.749 2.469 -1.936
H -0.485 3.219 -0.943
H 1.501 1.118 -0.220
H 0.527 2.088 0.898
H -1.354 0.599 0.652
H 0.262 -2.596 2.579
H -0.072 -1.505 3.950
H -1.293 -1.737 2.673
H 2.140 -1.271 1.959
H 2.052 0.366 2.003

Transition state (Å), 37.6 kcal/mol above it:
C 0.394 -1.810 -2.200
N 0.434 -0.589 -1.864
C -0.797 -0.004 -1.372
C -1.086 1.285 -2.137
C -0.131 2.339 -1.534
C 0.271 1.789 -0.154
C -0.579 0.525 0.066
O -0.056 -0.356 0.973
N 0.631 -0.683 3.160
C -0.026 -1.976 3.146
N 1.678 -0.667 2.446
H -0.519 -2.411 -2.137
H 1.291 -2.289 -2.576
H -1.626 -0.722 -1.411
H -2.125 1.566 -1.956
H -0.956 1.163 -3.211
H 0.747 2.458 -2.165
H -0.616 3.312 -1.467
H 1.315 1.474 -0.154
H 0.130 2.502 0.658
H -1.584 0.831 0.405
H 0.144 -2.504 2.208
H 0.375 -2.546 3.988
H -1.087 -1.819 3.298
H 1.685 -1.238 1.590
H 2.114 0.242 2.362

Product (Å), at -18.6 kcal/mol:
C 0.677 -2.119 -2.362
N 0.688 -0.866 -2.177
C -0.563 -0.255 -1.769
C -0.764 1.042 -2.548
C 0.194 2.053 -1.878
C 0.523 1.463 -0.489
C -0.424 0.271 -0.342
O 0.004 -0.741 0.537
N 0.427 -0.282 4.245
C -0.350 -1.496 4.014
N 0.724 0.307 3.192
H -0.220 -2.730 -2.234
H 1.594 -2.617 -2.657
H -1.403 -0.953 -1.860
H -1.801 1.364 -2.440
H -0.563 0.909 -3.608
H 1.103 2.163 -2.465
H -0.266 3.037 -1.805
H 1.545 1.088 -0.461
H 0.398 2.183 0.319
H -1.417 0.634 -0.045
H -0.536 -1.674 2.955
H 0.201 -2.324 4.456
H -1.285 -1.393 4.561
H 0.266 -0.327 1.372
H 1.265 1.137 3.455

Changing bonds at start, saddle and product (Å; atoms numbered as listed): O8-N9 1.46, 2.31, 3.76; N11-H25 1.02, 1.03, 1.98; O8-H25 2.40, 2.05, 0.97